Isomers, calculated energies in kcal/mol (gas phase, electronic energies; best shapes found; machine-learned potential, ±0.6 kcal/mol)

| isomer | energy |
|---|---|
| O=C=C1NC(Cl)CC1=O | 0 |
| O=C=C1NC(Cl)C=C1O | 14 |
| O=C=CNC(Cl)C=C=O | 25 |
| O=CC/C(Cl)=[NH+]\C#C[O-] | 48 |

| isomer | energy |
|---|---|
| CC(=O)O[C@H](O)[C@@H](C)O | 0 |
| C[C@H]1O[C@@](C)(O)O[C@@H]1O | 5 |
| C=C(O)O[C@H](O)[C@@H](C)O | 28 |

| isomer | energy |
|---|---|
| CC/C(=C\F)C(N)=O | 0 |
| CCC(=O)C(F)[C]N | 45 |
| CC[C@]12O[C@@]1(N)[C@H]2F | 70 |

| isomer | energy |
|---|---|
| CC(=O)N[C@H](O)[C@H](O)CF | 0 |
| C[C@]1(O)N[C@H](O)[C@@H](CF)O1 | 12 |
| C/C(O)=N\[C@H](O)[C@H](O)CF | 15 |
| C=C(O)N[C@H](O)[C@H](O)CF | 27 |
| C[C@@]1(O)N[C@@H]([C@H](O)CF)O1 | 29 |
| C/C([O-])=N/[C@H]([OH2+])[C@H](O)CF | 55 |